[1,4] hydrogen shift, calculated reaction energy (gas phase, no zero-point energy; closed-shell steps only; machine-learned potential)

(reaction energy; kcal/mol)
CCC1=NNSC(CC)=C1Br | CCC1=NN=S=C(CC)C1Br | 11 ± 1
CC#C/C=C/[O-] | C/C=[C-]/C=C=O | 28 ± 1
CS/C([O-])=N\CC(N)=O | CSC(=O)NCC(=N)[O-] | 2 ± 1
CC(C)/C=C/[O-] | C[C-](C)/C=C/O | 39 ± 2
O=C/C=C/[O-] | O=[C-]/C=C\O | 54 ± 1
N#CC/C=C\[O-] | N#C[CH-]/C=C\O | 13 ± 1